Lowest calculated barriers found (gas phase, no zero-point energy; relative to separate molecules; products apart, ions in contact; ±2 kJ/mol)

Br.CC(=O)OC1CO1

| product | barrier (kJ/mol) | reaction energy (kJ/mol) | kind |
|---|---|---|---|
| C[C@](O)(Br)O[C@@H]1CO1 | 75 | 3 | addition |
| CC1=[O+]CC(O)O1.[Br-] | 111 | -27 |  |


COCN(C#[S+])COC(F)(F)F

| product | barrier (kJ/mol) | reaction energy (kJ/mol) | kind |
|---|---|---|---|
| C=[N+](COC)C(F)=S.O=C(F)F | 174 | 35 |  |


C[C@](N)(CF)[C@H](O)Cl

| product | barrier (kJ/mol) | reaction energy (kJ/mol) | kind |
|---|---|---|---|
| CC(N)(C=O)CF.Cl | 157 | 63 | loss of hydrogen chloride |
| CC(N)CF.O=CCl | 384 | 69 |  |